[1,3] hydrogen shift, calculated (gas phase, electronic energies; closed-shell steps only; machine-learned potential, ±0.7 kcal/mol)

(reaction energy, barrier; kcal/mol)
CC(Nc1cccs1)C(=O)O → CC([N-]c1ccc[sH+]1)C(=O)O: 58.8, 85.6
NNC(Cl)C(=O)O → NNC(Cl)=C(O)O: 25.9, 83.0
CP(C)C(N)C(=O)O → CP(C)C(N)=C(O)O: 19.2, 70.6
NC(=O)NC(CC(=O)O)C(=O)O → N=C([O-])[NH2+]C(CC(=O)O)C(=O)O: 36.5, 54.8
C[Si](C)(C)NC(C#N)C(=O)O → C[Si](C)(C)NC(C#N)=C(O)O: 12.2, 67.5
C=C(C#CCC)NO → CCC#C/C(C)=N\O: -14.4, 54.3